Loss of formic acid: 5 computed examples (gas phase, no zero-point energy; products apart; closed-shell steps only; machine-learned potential)

barrier, reaction energy in kJ/mol
C=C(CSC)C(=C)OC=O | C#CC(=C)CSC.O=CO | 257 ± 3 | 119 ± 3
N[C@H]1CC=C1[C@@H](S)OC=O | NC1CC=C1C=S.O=CO | 111 ± 3 | 33 ± 3
CCC(C=O)COC=O | C=C(C=O)CC.O=CO | 197 ± 2 | 41 ± 2
C/C(CO)=C(\Br)C(O)OC=O | C/C(CO)=C(\Br)C=O.O=CO | 84 ± 3 | 25 ± 3
NC(N)(OCO)C(=S)Br | NC(N)=C(S)Br.O=CO | 103 ± 3 | -52 ± 3